Isomers, calculated energies in kcal/mol (gas phase, electronic energies; best shapes found; ±0.6 kcal/mol)

isomer,energy
C[C@H]1O[C@@](C)(N)O[C@@H]1N,0.0
CC(=N)O[C@H](C)[C@@H](N)O,5.2
C[C@H](C=N)O[C@@](C)(N)O,13.6

---

isomer,energy
CC(=S)C(=N)C#N,0.0
CC1=C(C2=NN2)S1,87.9
C/C([S-])=C1\C2=N[NH+]21,110.4